Calculated reaction path (electronic energies, gas phase; machine-learned potential, ±2 kJ/mol)

C=C/C=C(\O)C(=O)N(C)OC → C/C=C\C(=O)C(=O)N(C)OC ([1,5] hydrogen shift)

Reactant (Å):
C 2.27 2.34 -1.94
C 2.03 1.05 -2.23
C 1.68 0.01 -1.28
C 0.82 0.17 -0.26
O 0.18 1.33 0.05
C 0.51 -0.99 0.63
O 1.36 -1.81 0.91
N -0.76 -1.07 1.16
C -1.14 -2.31 1.80
O -1.76 -0.60 0.30
C -2.55 0.37 0.98
H 2.29 2.70 -0.92
H 2.52 3.04 -2.72
H 2.12 0.73 -3.27
H 2.07 -0.99 -1.42
H 0.38 1.97 -0.64
H -1.23 -3.12 1.07
H -0.37 -2.57 2.52
H -2.09 -2.16 2.30
H -1.94 1.22 1.27
H -3.04 -0.07 1.85
H -3.30 0.69 0.26

Transition state (Å), 95 kJ/mol above it:
C 1.64 2.30 -1.76
C 1.96 0.96 -2.04
C 1.91 -0.05 -1.07
C 1.06 0.19 0.01
O 0.57 1.33 0.30
C 0.61 -1.02 0.80
O 1.42 -1.82 1.20
N -0.73 -1.10 1.10
C -1.25 -2.36 1.60
O -1.57 -0.51 0.15
C -2.37 0.49 0.78
H 2.17 2.78 -0.94
H 1.46 2.95 -2.60
H 2.08 0.64 -3.07
H 2.20 -1.06 -1.28
H 0.75 1.99 -0.76
H -1.35 -3.09 0.80
H -0.56 -2.73 2.36
H -2.22 -2.17 2.05
H -1.74 1.28 1.17
H -2.97 0.05 1.58
H -3.02 0.87 -0.00

Product (Å), at -35 kJ/mol:
C 1.63 2.41 -1.95
C 2.11 1.00 -1.94
C 1.81 0.04 -1.05
C 0.90 0.23 0.09
O 0.54 1.30 0.54
C 0.50 -1.08 0.79
O 1.37 -1.87 1.12
N -0.81 -1.22 1.11
C -1.32 -2.50 1.55
O -1.70 -0.53 0.27
C -2.41 0.44 1.03
H 2.36 3.05 -1.45
H 1.54 2.77 -2.98
H 2.77 0.71 -2.75
H 2.21 -0.95 -1.17
H 0.69 2.53 -1.43
H -1.54 -3.15 0.70
H -0.57 -2.96 2.18
H -2.23 -2.34 2.12
H -1.73 1.20 1.40
H -2.95 -0.03 1.86
H -3.12 0.88 0.34

Bond lengths, start to saddle to product (Å; atoms in order): O5–H16 0.97, 1.26, 2.33; C1–H16 2.32, 1.37, 1.08


[SiH3]N1COC2=C(C2)C1 → C=C1[C]OCN([SiH3])C1 (ring opening)

Reactant (Å):
Si -1.74 0.86 0.92
N -0.33 -0.14 0.99
C 0.94 0.43 1.27
O 1.59 1.01 0.08
C 1.46 0.10 -0.88
C 0.76 -1.01 -0.96
C 0.85 -0.10 -2.21
C -0.24 -1.32 0.10
H -2.91 -0.02 1.07
H -1.89 1.60 -0.35
H -1.64 1.83 2.03
H 1.63 -0.32 1.65
H 0.86 1.26 1.97
H -0.01 0.52 -2.49
H 1.45 -0.44 -3.04
H 0.07 -2.19 0.69
H -1.23 -1.55 -0.31

Transition state (Å), 75 kJ/mol above it:
Si -1.62 0.98 0.80
N -0.29 -0.11 1.03
C 0.99 0.40 1.37
O 1.77 0.88 0.22
C 1.68 0.12 -0.88
C 0.73 -0.86 -0.97
C 0.42 -0.31 -2.23
C -0.17 -1.28 0.13
H -2.85 0.17 0.85
H -1.60 1.71 -0.49
H -1.56 1.95 1.91
H 1.60 -0.38 1.84
H 0.91 1.26 2.02
H -0.61 -0.04 -2.47
H 1.13 -0.28 -3.03
H 0.24 -2.12 0.69
H -1.15 -1.57 -0.24

Product (Å), at -11 kJ/mol:
Si -1.55 1.27 0.92
N -0.33 0.04 1.04
C 0.97 0.35 1.46
O 1.86 0.79 0.34
C 1.71 0.39 -0.89
C 0.58 -0.56 -1.10
C 0.39 -0.92 -2.38
C -0.29 -1.02 0.04
H -2.85 0.59 0.90
H -1.44 2.11 -0.30
H -1.40 2.13 2.10
H 1.48 -0.52 1.88
H 1.00 1.18 2.15
H -0.41 -1.59 -2.68
H 1.06 -0.54 -3.14
H 0.13 -1.92 0.51
H -1.30 -1.26 -0.30

Changing bonds at start, saddle and product (Å; atoms numbered as listed): C5–C7 1.47, 1.90, 2.38


CNCO/C(P)=N/N → C=NC.NNC(=O)P

Reactant (Å):
C 2.12 -0.87 -1.02
N 0.84 -0.50 -1.61
C -0.28 -1.16 -1.06
O -0.45 -1.00 0.39
C -0.79 0.22 0.82
P -0.86 0.38 2.66
N -0.95 1.19 0.00
N -1.26 2.40 0.72
H 2.92 -0.39 -1.58
H 2.22 -0.59 0.03
H 2.25 -1.94 -1.10
H 0.69 0.50 -1.58
H -1.19 -0.80 -1.53
H -0.17 -2.23 -1.16
H -1.14 -0.98 2.86
H -2.20 0.81 2.73
H -0.44 2.99 0.66
H -1.96 2.88 0.16

Transition state (Å), 98 kJ/mol above it:
C 2.12 -0.61 -1.51
N 0.69 -0.41 -1.45
C -0.14 -1.37 -1.28
O -0.51 -1.21 0.93
C -0.74 0.01 1.17
P -1.39 0.46 2.87
N -0.50 0.99 0.31
N -0.83 2.27 0.85
H 2.54 -0.02 -2.32
H 2.56 -0.29 -0.57
H 2.34 -1.66 -1.67
H 0.27 0.49 -0.95
H -1.19 -1.13 -1.21
H 0.17 -2.40 -1.37
H -1.94 -0.82 3.07
H -2.61 1.06 2.48
H 0.01 2.84 0.85
H -1.47 2.72 0.20

Product (Å), at -12 kJ/mol:
C 2.05 -0.41 -2.28
N 1.06 -0.66 -1.25
C 0.66 -1.86 -1.10
O -1.31 -1.23 1.43
C -1.29 -0.02 1.57
P -2.21 0.83 2.96
N -0.53 0.79 0.80
N -0.50 2.16 1.07
H 1.66 0.33 -2.98
H 2.94 0.01 -1.81
H 2.33 -1.32 -2.83
H 0.06 0.38 0.08
H -0.08 -2.07 -0.33
H 1.03 -2.67 -1.72
H -3.18 -0.19 3.03
H -2.99 1.71 2.18
H 0.44 2.44 1.32
H -0.78 2.68 0.25

Changing bonds at start, saddle and product (Å; atoms numbered as listed): N2–H12 1.01, 1.11, 1.96; C3–O4 1.47, 2.25, 3.27; N7–H12 2.38, 1.55, 1.02